Hydrogen shift, calculated (gas phase, electronic energies; closed-shell steps only; machine-learned potential)

(reaction energy, barrier; kJ/mol)
- CC(O)N1C=CCN1 → CC(O)[N+]1=CCC[N-]1: 43 ± 2, 213 ± 2
- CN1SCC2CN21 → C[NH+]1SCC2[CH-]N21: 253 ± 2, 258 ± 2
- CC[SiH2]N1NCN=C1C → CC[SiH2]N1[N-]C[NH+]=C1C: 118 ± 3, 259 ± 3
- CC(C)=C1CN=NC(=O)C1 → CC(C)=C1C=C([O-])[NH+]=NC1: 65 ± 9, 280 ± 3
- CN1CC(Cl)CC1=S → C[NH+]1CC(Cl)C=C1[S-]: 125 ± 2, 339 ± 2
- CCC1(CN)CCO1 → CCC1(CN)[CH-]C[OH+]1: 377 ± 2, 394 ± 2